Lowest calculated barriers found (gas phase, electronic energies; products apart; closed-shell steps only; from a machine-learned potential)

{
 "reactant": "COC1N=NCC(=N)O1",
 "reactions_kcal_mol": [
  {
   "product": "CO.N=c1cnnco1",
   "barrier": 47.1,
   "reaction_energy": 8.3,
   "error": 0.6,
   "type": "loss of methanol"
  },
  {
   "product": "C=O.N=C1CNN=CO1",
   "barrier": 51.8,
   "reaction_energy": 5.4,
   "error": 0.6,
   "type": "loss of formaldehyde"
  },
  {
   "product": "COC1N=NC=C(N)O1",
   "barrier": 64.5,
   "reaction_energy": -1.6,
   "error": 0.6,
   "type": "[1,3] hydrogen shift"
  },
  {
   "product": "CO/C=N/N=C\\C(=N)O",
   "barrier": 76.2,
   "reaction_energy": -11.8,
   "error": 0.7
  },
  {
   "product": "COC1=NN2CC2(N)O1",
   "barrier": 82.1,
   "reaction_energy": 3.5,
   "error": 0.6
  }
 ]
}

---

{
 "reactant": "CC(=O)c1cccc(CC2CCC2)c1",
 "reactions_kcal_mol": [
  {
   "product": "C=C(O)c1cccc(CC2CCC2)c1",
   "barrier": 67.7,
   "reaction_energy": 12.5,
   "error": 0.6,
   "type": "[1,3] hydrogen shift"
  }
 ]
}

---

{
 "reactant": "CNN(C)SC(C)F",
 "reactions_kcal_mol": [
  {
   "product": "C=[NH+][N-]C.CC(F)S",
   "barrier": 43.3,
   "reaction_energy": 27.9,
   "error": 0.6
  },
  {
   "product": "C=NNC.CC(F)S",
   "barrier": 46.2,
   "reaction_energy": 5.5,
   "error": 2.1
  },
  {
   "product": "C=CSN(C)NC.F",
   "barrier": 55.4,
   "reaction_energy": 14.5,
   "error": 0.6,
   "type": "loss of hydrogen fluoride"
  }
 ]
}

---

{
 "reactant": "CCCCC1(S)CC1",
 "reactions_kcal_mol": [
  {
   "product": "CCCCC(=S)CC",
   "barrier": 57.4,
   "reaction_energy": -11.1,
   "error": 0.6
  },
  {
   "product": "CCC/C=C(\\S)CC",
   "barrier": 70.0,
   "reaction_energy": -8.6,
   "error": 2.1
  },
  {
   "product": "CCCC=C1CC1.S",
   "barrier": 81.9,
   "reaction_energy": 31.8,
   "error": 0.6,
   "type": "loss of hydrogen sulfide"
  },
  {
   "product": "CCCCC1=CC1.S",
   "barrier": 83.7,
   "reaction_energy": 45.4,
   "error": 2.1,
   "type": "loss of hydrogen sulfide"
  },
  {
   "product": "CCCC.S=C1CC1",
   "barrier": 88.5,
   "reaction_energy": 32.5,
   "error": 0.6
  },
  {
   "product": "C/C=C(/S)CCCC",
   "barrier": 98.5,
   "reaction_energy": -7.1,
   "error": 0.6
  }
 ]
}